Easiest reactions found, calculated (gas phase, no zero-point energy; products apart; closed-shell steps only; from a machine-learned potential, ±0.6 kcal/mol)

From C[C@@H](C=O)[C@@](O)(F)CS
→ C[C@H]1[C@H](O)SC[C@]1(O)F: barrier 44.3 kcal/mol   reaction energy -7.4 kcal/mol
→ CC(C=O)C(=O)CS.F: barrier 45.7 kcal/mol   reaction energy 12.4 kcal/mol
→ CC(C=O)/C(O)=C/S.F: barrier 52.8 kcal/mol   reaction energy 18.1 kcal/mol
→ C[C@H]1[C@@H](O)O[C@]1(F)CS: barrier 57.2 kcal/mol   reaction energy 12.1 kcal/mol
→ CC(C=O)/C(O)=C\S.F: barrier 62.8 kcal/mol   reaction energy 20.9 kcal/mol
→ C/C=C/O.O/C(F)=C\S: barrier 63.4 kcal/mol   reaction energy 37.4 kcal/mol

---

From C/C=C(\Cl)CC(C)Cl
→ C/C=C(Cl)/C=C/C.Cl: barrier 57.0 kcal/mol   reaction energy 16.6 kcal/mol
→ C=CC/C(Cl)=C/C.Cl: barrier 57.4 kcal/mol   reaction energy 22.3 kcal/mol
→ C=C(Cl)CC.C=CCl: barrier 64.6 kcal/mol   reaction energy 30.3 kcal/mol
→ CC=C=CC(C)Cl.Cl: barrier 70.8 kcal/mol   reaction energy 32.2 kcal/mol
→ C/C=C(\Cl)C(C)CCl: barrier 72.6 kcal/mol   reaction energy 1.8 kcal/mol